Calculated reactions, lowest barriers found (gas phase, electronic energies; ±3 kJ/mol)

Reactions of CC1=C(OC(=O)Cl)CO1

| product | reaction energy (kJ/mol) | barrier (kJ/mol) |
|---|---|---|
| C=C(OC(=O)Cl)C(C)=O | -124 | 118 |
| C[C@]12OC[C@@]1(C(=O)Cl)O2 | 24 | 192 |